Substituent effects on [R]C1=CCC1 with phosphine (addition), calculated (gas phase, electronic energies; relative to separate molecules; lowest routes found)

R = 2-oxopropyl: CC(=O)CC1=CCC1.P → CC(=O)CC1(P)CCC1

| R | barrier (kcal/mol) | reaction energy (kcal/mol) |
|---|---|---|
| amino | 38.6 ± 0.5 | -22.6 ± 0.4 |
| dimethylphosphino | 39.6 ± 0.6 | -26.6 ± 0.6 |
| methylthio | 41.0 ± 2.1 | -24.8 ± 0.5 |
| hydroxymethyl | 41.7 ± 0.5 | -28.0 ± 0.5 |
| methoxy | 42.3 ± 0.5 | -22.1 ± 0.5 |
| cyclopropyl | 43.1 ± 0.6 | -25.5 ± 0.6 |
| 2-oxopropyl | 43.5 ± 0.6 | -26.0 ± 0.6 |
| phenoxy | 43.8 ± 0.8 | -25.4 ± 0.8 |
| tert-butyl | 43.8 ± 0.7 | -23.4 ± 0.6 |
| 2-hydroxyethyl | 45.1 ± 0.6 | -24.9 ± 0.6 |
| trifluoromethyl | 45.2 ± 2.1 | -30.5 ± 0.6 |
| cyanomethyl | 45.5 ± 0.6 | -28.1 ± 0.6 |